Isomers, calculated energies in eV (gas phase, electronic energies; best shapes found; ±0.02 eV)

CC(=C=NCN)C=O  0.00
CC#CNCNC=O  0.18
C=NC(O)C(C)=C=N  0.59
CC1=C=NCNC1O  1.16

CC(F)=C=CCl  0.00
C#CC(C)(F)Cl  0.00
CC(Cl)=C=CF  0.06
C#CC(F)CCl  0.10
CC1(F)C=C1Cl  0.50

C=C/C(=N\C=C\C)ON  0.00
C=C/C(=N/C=C/C)ON  0.15
C/C=C/N1CC=C1ON  1.12
CC[C@@H]1N2C=C[C@]12ON  2.10

C=CCC(=O)CC#N  0.00
C=CCCC(=O)C#N  0.29
C=C/C=C\C(O)C#N  0.71
C=CC[C@@H]1O[C@@H]1C#N  1.19
C=C/C=C/OC=C=N  2.19
C=C/C=C\OC=C=N  2.21